Computed reactant, transition state and product (electronic energies, gas phase; machine-learned potential, ±0.5 kcal/mol)

NC#CC1([SiH3])CC1 → N[C]C1[SiH2]C12CC2

Reactant (Å):
N -2.1 1.5 -2.3
C -1.4 0.9 -1.4
C -0.6 0.4 -0.6
C 0.3 -0.2 0.3
Si 2.1 -0.2 -0.2
C -0.1 -1.4 1.2
C 0.1 -0.1 1.8
H -2.6 2.3 -2.0
H -2.8 0.8 -2.8
H 2.9 -0.8 0.8
H 2.6 1.2 -0.4
H 2.3 -1.0 -1.5
H -1.2 -1.7 1.0
H 0.6 -2.2 1.4
H 0.9 0.1 2.5
H -0.8 0.5 2.1

Transition state (Å), 62 kcal/mol above it:
N -1.2 1.4 -2.4
C -1.2 0.7 -1.3
C -0.3 0.6 -0.3
C 0.2 -0.4 0.7
Si 1.7 0.1 -0.2
C -0.5 -1.6 1.1
C -0.2 -0.6 2.1
H -0.3 1.9 -2.6
H -2.0 1.5 -3.0
H 2.9 0.7 0.5
H 0.6 1.5 -0.5
H 2.1 -0.7 -1.4
H -1.5 -1.7 0.7
H 0.1 -2.5 1.1
H 0.6 -0.8 2.8
H -1.0 0.0 2.5

Product (Å), at 27 kcal/mol:
N -1.1 1.3 -2.3
C -0.7 0.3 -1.6
C 0.1 0.6 -0.4
C 0.3 -0.5 0.6
Si 1.8 -0.3 -0.5
C -0.7 -1.4 1.2
C -0.1 -0.4 2.1
H -1.0 2.3 -2.0
H -1.6 1.2 -3.1
H 2.9 0.5 0.0
H 0.1 1.7 -0.1
H 2.0 -1.2 -1.5
H -1.7 -1.3 0.8
H -0.3 -2.5 1.3
H 0.7 -0.7 2.8
H -0.7 0.4 2.4

Bond lengths, start to saddle to product (Å; atoms in order): Si5–H11 1.48, 1.73, 2.59; C3–Si5 2.80, 2.13, 1.90; C3–H11 3.30, 1.30, 1.10